Lowest calculated barriers found (gas phase, electronic energies; relative to separate molecules; closed-shell steps only; ±4 kJ/mol)

reaction, barrier, reaction energy (kJ/mol)
C=CC/C=C/Br.O=C1NNC1O>>C=CCC[C@H](Br)OC1=NN[C@@H]1O,171,-27